Calculated start, saddle point and product (gas phase, electronic energies; ±0.03 eV)

Clc1ccc(CC(Cl)C2CC2)cc1 → Cl.Clc1ccc(/C=C/C2CC2)cc1 (loss of hydrogen chloride)

Reactant (Å):
C 0.467 -0.778 0.445
C -0.662 -0.001 1.112
Cl 0.026 1.399 2.016
C 1.161 -0.005 -0.640
C 0.595 0.073 -1.912
C 1.191 0.815 -2.923
C 2.377 1.485 -2.654
Cl 3.131 2.414 -3.906
C 2.966 1.421 -1.399
C 2.352 0.676 -0.400
C -1.483 -0.837 2.040
C -2.642 -1.599 1.457
C -2.884 -0.406 2.340
H 0.021 -1.682 0.022
H 1.179 -1.090 1.211
H -1.303 0.446 0.351
H -0.328 -0.455 -2.119
H 0.749 0.874 -3.906
H 3.887 1.952 -1.210
H 2.801 0.634 0.583
H -0.929 -1.312 2.837
H -2.834 -1.490 0.399
H -2.849 -2.580 1.857
H -3.224 0.504 1.868
H -3.271 -0.577 3.332

Transition state (Å), 2.13 eV above it:
C 0.424 -0.752 0.452
C -0.874 -0.284 0.800
Cl 0.559 1.176 2.806
C 1.150 -0.110 -0.693
C 1.143 -0.726 -1.943
C 1.820 -0.162 -3.016
C 2.510 1.029 -2.826
Cl 3.368 1.732 -4.155
C 2.527 1.659 -1.590
C 1.845 1.088 -0.522
C -1.826 -1.038 1.513
C -3.296 -0.545 1.470
C -2.527 -0.292 2.682
H 0.548 -1.829 0.538
H 0.810 -0.249 1.452
H -1.105 0.755 0.585
H 0.609 -1.657 -2.083
H 1.818 -0.636 -3.986
H 3.078 2.579 -1.463
H 1.853 1.561 0.452
H -1.645 -2.092 1.654
H -3.492 0.271 0.792
H -4.018 -1.346 1.458
H -2.110 0.683 2.885
H -2.675 -0.934 3.537

Product (Å), at 0.52 eV:
C -0.100 -0.840 -0.087
C -0.986 -0.210 0.700
Cl 1.765 0.360 2.866
C 0.805 -0.200 -1.048
C 1.384 -0.976 -2.056
C 2.238 -0.417 -2.997
C 2.527 0.937 -2.925
Cl 3.592 1.647 -4.089
C 1.982 1.732 -1.923
C 1.129 1.160 -0.992
C -1.859 -0.877 1.672
C -3.230 -0.301 1.935
C -2.161 -0.164 2.971
H -0.042 -1.923 -0.037
H 0.986 -0.086 1.946
H -1.088 0.870 0.636
H 1.154 -2.032 -2.108
H 2.676 -1.021 -3.779
H 2.237 2.780 -1.872
H 0.731 1.780 -0.200
H -1.768 -1.954 1.723
H -3.508 0.577 1.372
H -4.032 -0.998 2.120
H -1.707 0.805 3.112
H -2.231 -0.768 3.862

Bond lengths, start to saddle to product (Å; atoms in order): C1–H15 1.09, 1.18, 2.43; C2–Cl3 1.80, 2.87, 3.55; Cl3–H15 2.86, 1.98, 1.29


[C-]#[N+]CS(C)=O → CSCN=C=O ([1,4] shift of a group)

Reactant (Å):
C -0.552 -2.273 -0.978
N -0.808 -1.132 -0.898
C -1.031 0.250 -0.754
S 0.470 1.171 -0.241
C 0.855 0.155 1.184
O 1.512 0.920 -1.252
H -1.804 0.440 -0.010
H -1.319 0.686 -1.709
H 0.037 0.208 1.900
H 1.036 -0.867 0.858
H 1.758 0.581 1.616

Transition state (Å), 1.21 eV above it:
C 0.391 -0.186 2.065
N 0.007 0.937 1.637
C -0.845 0.941 0.470
S -0.736 -0.755 -0.202
C 0.727 -0.575 -1.217
O -0.035 -1.295 1.214
H -0.508 1.632 -0.301
H -1.888 1.131 0.722
H 1.456 0.008 -0.658
H 0.451 -0.083 -2.146
H 1.111 -1.571 -1.416

Product (Å), at -2.05 eV:
C 0.433 -0.449 2.028
N 0.089 0.582 1.503
C -0.846 0.891 0.450
S -1.121 -0.426 -0.744
C 0.513 -0.466 -1.500
O 0.862 -1.368 2.607
H -0.485 1.779 -0.063
H -1.820 1.116 0.880
H 1.276 -0.702 -0.763
H 0.736 0.481 -1.984
H 0.491 -1.254 -2.248

Bond lengths, start to saddle to product (Å; atoms in order): S4–O6 1.47, 1.67, 4.01; C1–O6 3.81, 1.46, 1.17


C1ON2COC1CS2 → C1N=S2CC(CO2)O1 ([1,2] shift of a group)

Reactant (Å):
C 0.770 -0.123 1.240
O 0.758 1.283 0.924
N 0.075 1.521 -0.310
C -1.301 1.135 -0.102
O -1.432 -0.236 0.290
C -0.171 -0.883 0.316
C 0.404 -1.004 -1.091
S 0.806 0.696 -1.614
H 0.440 -0.212 2.274
H 1.789 -0.504 1.145
H -1.834 1.298 -1.038
H -1.706 1.756 0.695
H -0.353 -1.877 0.723
H -0.334 -1.450 -1.754
H 1.310 -1.606 -1.087

Transition state (Å), 1.42 eV above it:
C 0.689 -0.151 1.271
O 1.289 0.966 0.748
N -0.217 1.660 -0.770
C -1.343 1.115 -0.041
O -1.432 -0.283 0.011
C -0.161 -0.897 0.237
C 0.551 -0.936 -1.105
S 0.732 0.787 -1.653
H 0.042 0.093 2.130
H 1.460 -0.840 1.652
H -2.248 1.466 -0.538
H -1.295 1.551 0.960
H -0.382 -1.906 0.582
H -0.028 -1.490 -1.840
H 1.561 -1.340 -1.033

Product (Å), at -0.53 eV:
C 0.768 -0.194 1.230
O 1.497 0.785 0.464
N -0.500 1.575 -1.076
C -1.442 1.074 -0.095
O -1.458 -0.335 0.132
C -0.181 -0.932 0.282
C 0.554 -0.876 -1.046
S 0.880 0.907 -1.097
H 0.228 0.307 2.032
H 1.491 -0.893 1.647
H -2.449 1.313 -0.420
H -1.244 1.582 0.856
H -0.364 -1.946 0.630
H -0.064 -1.159 -1.891
H 1.502 -1.413 -1.032

Changing bonds at start, saddle and product (Å; atoms numbered as listed): O2–N3 1.43, 2.25, 2.64; O2–S8 2.61, 2.47, 1.68